Retro-[2+2] cycloaddition, calculated reaction energy and barrier (electronic energies, gas phase; products apart; closed-shell steps only)

(reaction energy, barrier; kcal/mol)
- CN(N)[C@@H]1OC[C@H]1Cl → C=O.CN(N)/C=C/Cl: +18 ± 1, 38 ± 1
- C=C(C)C1(OC)NCO1 → C=C(C)C(=O)OC.C=N: -12 ± 1, 41 ± 1
- SC1(Cl)CNO1 → C=N.O=C(S)Cl: -39 ± 1, 50 ± 2
- O=C=C1[C@H](Br)O[C@@H]1Cl → O=C=C=CCl.O=CBr: +11 ± 1, 51 ± 1
- CC1=C(O)C(=N)O1 → CC#CO.N=C=O: +4 ± 1, 52 ± 1
- CC1CC/C1=N\F → C=C.CC=C=NF: +40 ± 1, 62 ± 1